Loss of ethylene, calculated (gas phase, electronic energies; products apart; closed-shell steps only; from a machine-learned potential, ±0.6 kcal/mol)

(barrier, reaction energy; kcal/mol)
- C=CC1(CC)CP1 → C/C=C1/CP1.C=C: 66.8, +35.0
- CCN(C#N)C(C)=C=O → C/C(C=O)=N/C#N.C=C: 54.0, +12.2
- CCCC/N=N\CC → C=C.CCCCN=N: 61.1, +18.0
- CCN1CSC(=O)SC1 → C=C.O=C1SCNCS1: 81.0, +29.2
- CCO[C@@H](CC)[C@H](C)O → C=C.CC[C@H](O)[C@H](C)O: 71.4, +17.1
- CCOC1=CC(F)CNC1 → C=C.OC1=CC(F)CNC1: 69.8, +19.0